[1,5] hydrogen shift, calculated reaction energy (electronic energies, gas phase; closed-shell steps only)

reaction energy in kcal/mol
- C/N=C1/C(=S)OCC(C)=C1O → C=NC1=C(O)C(C)COC1=S: -14.2 ± 0.8
- C=C1C=C=C=C(N)NN1 → C=C1CC#CC(=N)NN1: -12.2 ± 0.6
- COCC/C(C)=C1/C=CC=[S+]1 → C=[O+]CCC(C)c1cccs1: 22.9 ± 0.8
- NC1C=C(Cl)C(=S)C1 → NC1=CC(Cl)=C(S)C1: -1.9 ± 0.6
- C=CC1=NC(C)C1 → C/C=C1/CC(C)=N1: -0.5 ± 0.5
- CC1=CSC/C1=C/O → CC1=C(C=O)CSC1: -8.8 ± 0.6
- O=C(Br)C#CO → O=C=C=C(O)Br: -10.9 ± 0.4
- NC1=C(F)C(C=O)=NCC1 → NC1CC=NC(C=O)=C1F: 6.0 ± 0.7
- CCNC(=S)/N=C(/C)Br → C/C=[NH+]\C([S-])=N/C(C)Br: 31.1 ± 0.6
- C=C/C=C(\O)[C@H]1OC[C@@H]1O → C/C=C\C(=O)[C@H]1OC[C@@H]1O: -4.5 ± 0.4
- CC#CC(=O)/C=C\C → C=C/C=C(\O)C#CC: 4.9 ± 0.3
- C=CC(=S)BNC → C=C/C(S)=[BH-]/[NH+]=C: 28.8 ± 2.1
- CCC#C/C=C/C(C)C → CC=C=C=CCC(C)C: 10.1 ± 0.4
- C/N=C(/C)C(=O)P(N)C(C)Cl → C=N/C(C)=C(\O)P(N)C(C)Cl: 1.5 ± 0.8
- CC1=NCCC(CP)=C1N → CC1=C(N)C(CP)CC=N1: 3.6 ± 0.7